Calculated barriers (electronic energies, gas phase; relative to the pair in contact; ±0.6 kcal/mol)

**C=CC1CO1.C=[N+]([O-])[O-]**
* C=CC([O-])CC[N+](=O)[O-], activation energy 18.6 kcal/mol
* O=[N+]([O-])CC/C=C\C[O-], activation energy 19.6 kcal/mol
* C=CC([O-])CO[N+](=C)[O-], activation energy 20.4 kcal/mol
* C=CC(C[O-])C[N+](=O)[O-], activation energy 22.1 kcal/mol
* C=CC(C[O-])O[N+](=C)[O-], activation energy 24.0 kcal/mol
* C=[N+]([O-])OC/C=C/C[O-], activation energy 29.4 kcal/mol
* C=[C-]C1CO1.C[N+](=O)[O-], activation energy 35.0 kcal/mol
* C=CC=C.C=O.O=N[O-], activation energy 35.0 kcal/mol
* C=C=CC[O-].C=[N+]([O-])O, activation energy 39.7 kcal/mol